Loss of hydrogen sulfide, calculated (gas phase, no zero-point energy; products apart; closed-shell steps only)

(barrier, reaction energy; kcal/mol)
NC(S)C(=O)NCc1ccccc1 | N=CC(=O)NCc1ccccc1.S | 45 ± 1 | +17 ± 1
CCN(CF)C(S)C=O | CCN(C=C=O)CF.S | 54 ± 2 | +21 ± 1
CC1=C(CS)C(N)C1 | C=C1CC(N)C1=C.S | 56 ± 1 | +22 ± 1
CC/C(=N/C(S)S)C(C)Br | C/C=C(\N=C\S)C(C)Br.S | 57 ± 1 | +12 ± 1
N[C@@H](C(=O)NCS)[C@@H]1CO1 | C=NC(=O)[C@H](N)[C@@H]1CO1.S | 60 ± 1 | +32 ± 1
NCC(=O)NCS | C=NC(=O)CN.S | 60 ± 1 | +32 ± 1
N[C@@H](C(=O)NCS)[C@H]1CO1 | C=NC(=O)[C@H](N)[C@H]1CO1.S | 60 ± 1 | +34 ± 1
COCC(N)C(=O)NCS | C=NC(=O)C(N)COC.S | 60 ± 1 | +32 ± 1
CC[C@@H](OCCl)[C@H](C)S | C/C=C(/CC)OCCl.S | 73 ± 1 | +23 ± 1
F[C@@]1(CCS)CC[C@@H]1Cl | C=C[C@]1(F)CC[C@@H]1Cl.S | 77 ± 1 | +23 ± 1